Easiest reactions found, calculated (gas phase, no zero-point energy; products apart; closed-shell steps only; machine-learned potential)

Start: F[C@@H]1C[C@@H]1CP

| product | reaction energy (kcal/mol) | barrier (kcal/mol) | kind |
|---|---|---|---|
| C[C@@H](F)[C@H]1CP1 | -16 ± 1 | 63 ± 2 |  |
| C=CCC(F)P | -6 ± 1 | 66 ± 2 |  |
| C/C(F)=C/CP | -15 ± 1 | 69 ± 1 |  |
| CC(F)/C=C/P | -11 ± 1 | 70 ± 1 |  |
| C=C(CF)CP | -8 ± 1 | 74 ± 1 |  |
| F.PCC1C=C1 | 36 ± 1 | 80 ± 1 | loss of hydrogen fluoride |